Easiest reactions found, calculated (electronic energies, gas phase; products apart; closed-shell steps only; from a machine-learned potential)

From C=CC[C@@H](Cl)[C@]1(N)CS1

| product | reaction energy (kcal/mol) | barrier (kcal/mol) |
|---|---|---|
| C=CCC(Cl)C(=N)CS | -1.1 ± 0.6 | 25.9 ± 0.6 |
| C=CC[C@@H](Cl)[C@@H](N)C=S | 5.2 ± 0.6 | 45.9 ± 0.6 |

---

From NC1CNNC(=O)C1

| product | reaction energy (kcal/mol) | barrier (kcal/mol) |
|---|---|---|
| NC1CNN=C(O)C1 | 4.5 ± 0.6 | 44.4 ± 0.6 |
| N=CC(N)CC(=N)O | -5.1 ± 0.6 | 70.7 ± 0.6 |
| N.O=C1CC=CNN1 | 13.3 ± 0.6 | 71.5 ± 0.6 |
| C=NNC(=O)CCN | 10.0 ± 0.6 | 78.6 ± 2.1 |
| C=C(N)CNNC=O | 14.0 ± 0.6 | 84.7 ± 0.6 |
| N=NCC(N)CC=O | 28.1 ± 0.6 | 93.1 ± 0.6 |
| CC(=O)NNCC=N | 9.9 ± 0.6 | 99.0 ± 0.6 |

---

From C#C[C@@H]1C(=O)CCN[C@H]1C

| product | reaction energy (kcal/mol) | barrier (kcal/mol) |
|---|---|---|
| C=C=CC(=O)CC/N=C\C | 10.3 ± 0.7 | 44.9 ± 0.7 |
| CC1NCCc2occc21 | -29.4 ± 0.7 | 60.5 ± 0.7 |
| C[C@@H]1NCC[C@H]2OC=C=C12 | 36.9 ± 0.7 | 64.5 ± 0.7 |
| C#CC1=C(O)CCNC1C | 1.9 ± 0.7 | 69.9 ± 0.7 |

---

From C[C@@H](P)[C@@](C)([SiH3])C=O

| product | reaction energy (kcal/mol) | barrier (kcal/mol) |
|---|---|---|
| C/C(=C\O[SiH3])C(C)P | -17.3 ± 0.6 | 29.2 ± 0.6 |
| C/C([SiH3])=C\O.CC=P | 24.3 ± 0.6 | 48.2 ± 0.6 |
| C[C@H]1P[C@@H](O)[C@]1(C)[SiH3] | 4.2 ± 0.6 | 55.3 ± 0.6 |
| C/C([SiH3])=C/O.C=CP | 27.7 ± 0.6 | 56.6 ± 0.6 |
| C=O.CC(=[SiH2])C(C)P | 46.3 ± 0.6 | 65.2 ± 0.6 |